Substitution at carbon, calculated (electronic energies, gas phase; relative to the pair in contact; products in contact; closed-shell steps only; machine-learned potential, ±0.9 kcal/mol)

(barrier, reaction energy; kcal/mol)
C=[N+]([O-])[O-].O=C1C=CC(=O)C(Br)=C1>>C=[N+]([O-])OC1=CC(=O)C=CC1=O.[Br-]  20.1  -15.7
C=[N+]([O-])[O-].CS(=O)C1CO1>>C=[N+]([O-])OC1CO1.CS[O-]  57.5  17.4
C=[N+]([O-])[O-].O=C1C=CC(=O)C(Br)=C1>>O=C1C=CC(=O)C(C[N+](=O)[O-])=C1.[Br-]  6.1  -42.1
C=[N+]([O-])[O-].CC(=N)S(C)(=O)=O>>CC[N+](=O)[O-].CS(=O)([O-])=C=N  61.0  17.2